Isomers by computed energy, kcal/mol (electronic energies, gas phase; best shapes found; ±0.6 kcal/mol)

| isomer | energy |
|---|---|
| CC1=NC[C@H](C)[C@@H]1S | 0.0 |
| C=C(C=S)NCCC | 17.2 |
| CC/C=N/C(C)=C/S | 17.5 |
| CC/C=N\C(C)=C/S | 18.5 |
| CCC/N=C(/C)C=S | 21.5 |
| CC/C=[NH+]/C(C)=C\[S-] | 22.2 |

| isomer | energy |
|---|---|
| N#CB(Br)C1CN1 | 0.0 |
| N#CBC(=N)CBr | 20.0 |
| N#C[BH-](Br)C1=[NH+]C1 | 27.3 |

| isomer | energy |
|---|---|
| C[C@H]1NC(=O)[C@@H]1F | 0.0 |
| CC(F)C(=N)C=O | 4.8 |
| C[C@H](F)[C@@H]1NC1=O | 22.6 |
| C[C@H](F)[C@@H]1N=C1O | 31.1 |

| isomer | energy |
|---|---|
| C[C@]12CCC(=N)[C@@]1(C)[SiH2]2 | 0.0 |
| CC[C@]1(C)[SiH2][C@]1(C)C#N | 2.2 |
| C/C=C(/C)[SiH2]C(C)=C=N | 6.7 |

| isomer | energy |
|---|---|
| CS/C=C1\OPOCN1O | 0.0 |
| CS/C=C(\OP)N(O)C=O | 12.5 |
| CS[C]/C(=N\C(O)O)OP | 17.3 |

| isomer | energy |
|---|---|
| O=C(F)/C=C(\O)CO | 0.0 |
| O=C(F)CC(=O)CO | 1.6 |
| OCC(O)=C=C(O)F | 50.1 |